Isomers by computed energy, kcal/mol (gas phase, electronic energies; best shapes found; machine-learned potential)

| isomer | energy |
|---|---|
| CC(=O)[C@H](O)[C@@H](O)CN | 0.0 |
| NCC(O)/C(O)=C\CO | 15.9 ± 0.6 |
| NC[C@H](O)[C@@H](O)[C@H]1CO1 | 28.0 ± 0.6 |
| [NH3+]C[C-](O)[C@@H](O)[C@H]1CO1 | 97.9 ± 0.6 |

| isomer | energy |
|---|---|
| C[C@H]1CCN[C@@H]1CF | 0.0 |
| C=C(C)C(F)CNC | 15.5 ± 0.6 |
| C=C(C)C(CF)NC | 15.9 ± 0.6 |
| CN[C@H]1[C@H](F)C1(C)C | 24.3 ± 0.6 |
| C=C(C)C([CH-]F)[NH2+]C | 82.9 ± 0.6 |

| isomer | energy |
|---|---|
| CCC(CO)OC(C)=O | 0.0 |
| C[C@]1(O)CC[C@@H](CO)O1 | 4.0 ± 0.4 |
| CC(=O)CCC(O)CO | 8.7 ± 0.4 |
| C=C(O)CCC(O)CO | 22.4 ± 0.4 |

| isomer | energy |
|---|---|
| C/C=C1/O[C@H](CC(F)F)[C@H]1O | 0.0 |
| CC#C[C@H](O)[C@H](O)CC(F)F | 4.7 ± 0.8 |
| C/C=C1/O[C@@H]1[C@H](O)CC(F)F | 13.4 ± 0.8 |

| isomer | energy |
|---|---|
| CCC1=COC=NC1 | 0.0 |
| CCC1=COCN=C1 | 3.9 ± 0.6 |
| CC[C@H]1C=N[C@H]2O[C@H]21 | 15.3 ± 0.6 |
| CCC1=CN[C@H]2O[C@@H]12 | 16.4 ± 0.6 |
| CCC1(C=O)C=NC1 | 19.5 ± 0.6 |

| isomer | energy |
|---|---|
| O=C=C/C(Cl)=C(/F)Cl | 0.0 |
| C#CC(F)(Cl)C(=O)Cl | 13.8 ± 0.6 |
| C#CO/C(Cl)=C(/F)Cl | 51.0 ± 0.6 |

| isomer | energy |
|---|---|
| COC(CBr)C(Cl)=C(Br)Br | 0.0 |
| COC(CBr)/C(Br)=C(\Cl)Br | 0.0 |
| COCC(Br)C(Cl)=C(Br)Br | 1.6 ± 0.7 |

| isomer | energy |
|---|---|
| O=C(O)C(=O)NCO | 0.0 |
| O=C1NCOC1(O)O | 11.2 ± 0.6 |
| O=C(O)/C(O)=N\CO | 17.5 ± 0.6 |
| O=C(O)C1(O)NCO1 | 28.8 ± 0.6 |
| O=C1N(CO)C1(O)O | 54.7 ± 0.6 |

| isomer | energy |
|---|---|
| CC(Cl)CC1CCCC1 | 0.0 |
| CCC/C=C/CC(C)Cl | 13.8 ± 0.6 |
| CC(Cl)CCC1CCC1 | 19.3 ± 0.6 |

| isomer | energy |
|---|---|
| BOC(=C)C(=C)N | 0.0 |
| BOC1=C(N)CC1 | 6.6 ± 0.5 |
| BOC(=C=N)CC | 14.5 ± 0.5 |